Loss of hydrogen sulfide: 6 computed examples (electronic energies, gas phase; products apart; closed-shell steps only; ±0.6 kcal/mol)

reaction energy, barrier in kcal/mol
NNC(O)S | NNC=O.S | -5.0 | 25.7
COC(N)(O)S | COC(=N)O.S | 3.5 | 29.5
CCC(=CC(O)S)CC | CCC(=CC=O)CC.S | 7.7 | 37.4
O=C(Cl)[C@]1(S)NC[C@@H]2C[C@@H]21 | O=C(Cl)C1=NC[C@@H]2C[C@H]12.S | 14.3 | 40.8
CCC[C@H]1CCC=C[C@H]1S | CCCC1C=CC=CC1.S | 19.8 | 54.3
CC[C@H](S)[C@@H](F)CO | C/C=C/C(F)CO.S | 18.4 | 72.6